[1,5] hydrogen shift, calculated barrier and reaction energy (electronic energies, gas phase; closed-shell steps only; ±0.7 kcal/mol)

barrier, reaction energy in kcal/mol
C=C1CC2=CC(C)=NC1C2 | C=C1C=C2C=C(C)NC1C2 | 67.9 | 4.9
CCC1=NNCN=C1C#N | CCC1=C(C#N)N=CNN1 | 54.0 | 2.5
CC#C/C=C(C)/C(Br)=C/C | C=C(C=C=CC)/C(Br)=C/C | 52.2 | 4.6
C/C(O)=C(/C)C(F)=S | CC(=O)/C(C)=C(\F)S | 61.5 | 2.9
[BH3-][N+]#C/C=C/c1cccs1 | BN=C=CCc1cccs1 | 49.1 | -8.9